Retro-[2+2] cycloaddition, calculated reaction energy (gas phase, electronic energies; products apart; closed-shell steps only; ±3 kJ/mol)

reaction energy in kJ/mol
CC[C@@](F)(Cl)[C@@H]1C[C@H](N)O1>>C=CN.CCC(F)(Cl)C=O  63
CC[C@@H](CBr)[C@@H]1NCN1OC>>C=NOC.CCC(C=N)CBr  -1
CC[C@@H](C)[C@]1(CC)CCS1>>C=C(CC)C(C)CC.C=S  123
CC#CC1(CC)CC(=N)O1>>C=C=N.CC#CC(=O)CC  106
CNC1CS/C1=C(\C)Cl>>C=CNC.CC(Cl)=C=S  134
CSCC1C=C(C)O1>>C#CC.CSCC=O  74